Loss of methanol, calculated barrier and reaction energy (gas phase, electronic energies; products apart, ions in contact; closed-shell steps only; machine-learned potential)

barrier, reaction energy in kcal/mol
[BH3-]O/C(CS)=[O+]\C | CO.[BH3-]OC1=[S+]C1 | 58.7 ± 0.5 | +44.5 ± 0.5
CN=C=CC(N)OC | CN=C=CC=N.CO | 49.8 ± 0.6 | +13.1 ± 0.6
CCC(N)(OC)[SiH2]CCS | CCC(=N)[SiH2]CCS.CO | 50.4 ± 0.7 | +10.7 ± 0.7
C#C[C@H](Br)O[C@H](O)OC | C#CC(Br)OC=O.CO | 45.5 ± 0.6 | +6.5 ± 0.6
CO/C([O-])=C/CC(F)(F)F | CO.[O-]C#CCC(F)(F)F | 45.1 ± 0.7 | +22.1 ± 0.7
C=N/C=C(\C)C(C)(O)OC | C=N/C=C(\C)C(C)=O.CO | 42.4 ± 0.7 | +8.7 ± 0.7
C=CN(CC#N)OC | C=C/N=C/C#N.CO | 55.6 ± 0.6 | -17.5 ± 0.6
CO[C@H]1[C@H](C)C1(C)C | CC1=CC1(C)C.CO | 83.7 ± 0.3 | +38.0 ± 0.3
BC=C=C(C)C(N)(O)OC | BC=C=C(C)C(=N)O.CO | 49.4 ± 0.7 | +9.4 ± 0.7
CCCC(S)(OC)OCC | CCCC(=S)OCC.CO | 35.3 ± 0.7 | +3.8 ± 0.7
COCC1=C(C)NC1(C)OC | CO.COCC1=C(C)N=C1C | 65.7 ± 0.8 | +41.0 ± 0.8
CCC(=C=C[SiH2]C)OC | CCC#C/C=[SiH]\C.CO | 81.6 ± 0.6 | +34.7 ± 0.6